Computed reactions, easiest found (gas phase, no zero-point energy; relative to separate molecules; products apart, ions in contact; closed-shell steps only; from a machine-learned potential)

From CC1C=CC1=N
1. C/C=C/C=C=N; ΔE -1 ± 1 kcal/mol; barrier 33 ± 1 kcal/mol  (ring opening)
2. CC/C=C\C#N; ΔE -25 ± 1 kcal/mol; barrier 79 ± 1 kcal/mol
3. CC1=CC=C1N; ΔE +35 ± 1 kcal/mol; barrier 98 ± 1 kcal/mol  ([1,5] hydrogen shift)

From C[C@@H]1N[C@H]1C#COCS
1. C=S.C[C@@H]1N[C@H]1C=C=O; ΔE -12 ± 1 kcal/mol; barrier 25 ± 1 kcal/mol
2. C=S.C[C@@H]1N[C@H]1C#CO; ΔE +18 ± 1 kcal/mol; barrier 50 ± 1 kcal/mol
3. CC(=N)C=C=COCS; ΔE -28 ± 1 kcal/mol; barrier 73 ± 1 kcal/mol

From C[C@@H]1C[C@@H](C(C)(C)O)O1
1. C=CC.CC(C)(O)C=O; ΔE +11 ± 1 kcal/mol; barrier 60 ± 1 kcal/mol  (retro-[2+2] cycloaddition)
2. C=CC(C)(C)O.CC=O; ΔE +12 ± 1 kcal/mol; barrier 67 ± 1 kcal/mol  (retro-[2+2] cycloaddition)
3. CC(C)=C1CC(C)O1.O; ΔE +13 ± 1 kcal/mol; barrier 77 ± 1 kcal/mol  (loss of water)
4. C.CC(=O)[C@@H]1C[C@@H](C)O1; ΔE +13 ± 1 kcal/mol; barrier 89 ± 1 kcal/mol  (loss of methane)
5. CC(C)=O.CC1CCO1; ΔE +18 ± 1 kcal/mol; barrier 91 ± 1 kcal/mol  (loss of acetone)
6. CC(O)/C=C/C(C)(C)O; ΔE -3 ± 1 kcal/mol; barrier 98 ± 1 kcal/mol

From N#CC1=CS1.OCC1CC=N1
1. N#C[C-]1C2C3CC(CO)N3[S+]12; ΔE -10 ± 1 kcal/mol; barrier 12 ± 1 kcal/mol  ([2+2] cycloaddition)
2. N#CC#C[S-].OCC1CC=[NH+]1; ΔE -28 ± 1 kcal/mol; barrier 22 ± 2 kcal/mol

From C=CS/C(C)=C(/O)F
1. C/C=[S+]\C(C)=C(\[O-])F; ΔE +3 ± 1 kcal/mol; barrier 47 ± 1 kcal/mol  ([1,6] hydrogen shift)
2. C=CSC(C)=C=O.F; ΔE +9 ± 1 kcal/mol; barrier 51 ± 1 kcal/mol  (loss of hydrogen fluoride)
3. C=CSC(C)C(=O)F; ΔE -21 ± 1 kcal/mol; barrier 58 ± 1 kcal/mol  ([1,3] hydrogen shift)
4. C#C.CC(=S)C(O)F; ΔE +33 ± 1 kcal/mol; barrier 69 ± 1 kcal/mol  (loss of acetylene)
5. C.C=C[S+]=C=C([O-])F; ΔE +50 ± 1 kcal/mol; barrier 78 ± 1 kcal/mol  (loss of methane)

From C=C/N=C(\C)F.CC(N)O
1. C/C=N\[C@@](C)(F)O[C@@H](C)N; ΔE -16 ± 1 kcal/mol; barrier 35 ± 1 kcal/mol  (addition)